Easiest reactions found, calculated (electronic energies, gas phase; relative to separate molecules; products apart, ions in contact; closed-shell steps only)

**C1[C@H]2N[C@@H]12**

| product | barrier (kJ/mol) | reaction energy (kJ/mol) | kind |
|---|---|---|---|
| C=CC=N | 130 ± 1 | -179 ± 1 |  |
| C1=[NH+][CH-]C1 | 191 ± 9 | +46 ± 1 | ring opening |
| C1=NCC1 | 224 ± 1 | -125 ± 1 |  |

* * *

**C=CC(=N)CO.N=C=NCC=N**

| product | barrier (kJ/mol) | reaction energy (kJ/mol) | kind |
|---|---|---|---|
| N=C/C=N/C(=N)CCC(=N)CO | 153 ± 4 | -106 ± 4 | addition |
| CC(C(=N)CO)C(=N)/N=C/C=N | 169 ± 4 | -99 ± 4 | addition |
| N=CCN=C=NCCC(=N)CO | 252 ± 4 | -67 ± 4 | addition |
| N=C=NC/C=N\C/C=C(/N)CO | 258 ± 4 | -38 ± 4 | addition |

* * *

**PNCCCCS**

| product | barrier (kJ/mol) | reaction energy (kJ/mol) | kind |
|---|---|---|---|
| C=CCCNP.S | 305 ± 2 | +88 ± 2 | loss of hydrogen sulfide |
| C=CCCS.NP | 323 ± 2 | +73 ± 2 |  |
| C=S.CCCNP | 358 ± 2 | +110 ± 2 |  |
| CCCCN(P)S | 378 ± 9 | +44 ± 2 |  |
| C=NP.CCCS | 440 ± 2 | +103 ± 2 |  |

* * *

**CO/C(O)=C(/Cl)C(C)CO**

| product | barrier (kJ/mol) | reaction energy (kJ/mol) | kind |
|---|---|---|---|
| CC(CO)C(Cl)=C=O.CO | 203 ± 3 | +96 ± 3 | loss of methanol |
| C[C@H](CO)[C@@](C)(Cl)C(=O)O | 216 ± 9 | -143 ± 3 | [1,3] shift of a group |
| COC(=O)[C@H](Cl)[C@H](C)CO | 216 ± 3 | -100 ± 3 | [1,3] hydrogen shift |
| C/C=C(\Cl)C(O)OC.C=O | 227 ± 3 | +88 ± 3 | loss of formaldehyde |
| CO[C@]1(O)OC[C@@H](C)[C@@H]1Cl | 236 ± 3 | -73 ± 3 |  |
| C=O.CC/C(Cl)=C(/O)OC | 409 ± 3 | +85 ± 3 | loss of formaldehyde |

* * *

**OCC1=C(F)OCC1**

| product | barrier (kJ/mol) | reaction energy (kJ/mol) | kind |
|---|---|---|---|
| O=C(F)C1(CO)CC1 | 205 ± 9 | -51 ± 2 | [1,3] shift of a group |
| C=O.FC1=CCCO1 | 317 ± 2 | +87 ± 2 | loss of formaldehyde |
| F[C@H]1OCC[C@@]12CO2 | 348 ± 2 | +28 ± 2 |  |

* * *

**N/C=C1/OC1=O.NC(=O)CCl**

| product | barrier (kJ/mol) | reaction energy (kJ/mol) | kind |
|---|---|---|---|
| N=C(CCl)O[C@H](N)[C@@H]1OC1=O | 101 ± 3 | -68 ± 3 | addition |

* * *

**CCCN(C)C(C)Cl**

| product | barrier (kJ/mol) | reaction energy (kJ/mol) | kind |
|---|---|---|---|
| C=C[NH+](C)CCC.[Cl-] | 299 ± 2 | +127 ± 2 | loss of chloride |
| C=CC.CNC(C)Cl | 331 ± 2 | +78 ± 2 | loss of propene |

* * *

**CCC(C)C(=O)N=O**

| product | barrier (kJ/mol) | reaction energy (kJ/mol) | kind |
|---|---|---|---|
| CC1CC[NH+]([O-])C1=O | 181 ± 9 | -23 ± 9 |  |
| CCC1(C)C(=O)N1O | 204 ± 9 | +45 ± 9 |  |
| C/C=C/C.O=CN=O | 300 ± 9 | +121 ± 9 |  |

* * *

**CN1[SiH2]CCC1(N)C=O**

| product | barrier (kJ/mol) | reaction energy (kJ/mol) | kind |
|---|---|---|---|
| C[NH+]1[SiH2]CCC1(N)[C-]=O | 244 ± 3 | +239 ± 3 | [1,3] hydrogen shift |
| CN[SiH2]CCC(=N)C=O | 253 ± 3 | +39 ± 3 |  |
| CN1[SiH2]CC[C@]12N[C@H]2O | 259 ± 3 | +87 ± 3 |  |
| CN1[SiH2]CCC1([NH3+])[C-]=O | 260 ± 3 | +258 ± 3 | [1,3] hydrogen shift |
| CC[SiH2]N(C)C(=N)C=O | 422 ± 3 | +7 ± 3 |  |

* * *

**C[C@H]1OCN[C@H](C)O1**

| product | barrier (kJ/mol) | reaction energy (kJ/mol) | kind |
|---|---|---|---|
| C=O.CC=N.CC=O | 209 ± 3 | +167 ± 2 |  |
| C=COCNC(C)O | 315 ± 2 | +63 ± 2 |  |
| C=COC(C)OCN | 326 ± 2 | +80 ± 2 |  |
| C.CC1OC=NCO1 | 399 ± 3 | +38 ± 2 | loss of methane |

* * *

**C=CN(O)C(C)(C)CNC**

| product | barrier (kJ/mol) | reaction energy (kJ/mol) | kind |
|---|---|---|---|
| CNCC(C)(C)/N=C/CO | 194 ± 3 | -158 ± 3 | [1,3] shift of a group |
| C/C=N\O.C=C(C)CNC | 209 ± 3 | +28 ± 3 |  |
| C=C=NC(C)(C)CNC.O | 275 ± 3 | -89 ± 3 | loss of water |
| C=CN(O)C(C)C.C=NC | 430 ± 3 | +76 ± 3 |  |

* * *

**BC(=C)COC(=C)C=C=CO**

| product | barrier (kJ/mol) | reaction energy (kJ/mol) | kind |
|---|---|---|---|
| BC(=C)CCC(=O)C=C=CO | 100 ± 3 | -81 ± 3 | [3,3] sigmatropic shift |
| BC(=C)CO/C(=C/C#C)CO | 353 ± 3 | +6 ± 3 | [1,5] shift of a group |